Substituent effects on [R]C(O)=CC(=O)CCl ([1,5] hydrogen shift), computed (gas phase, no zero-point energy; lowest routes found; ±3 kJ/mol)

R = cyanomethyl: N#CC/C(O)=C/C(=O)CCl → N#CCC(=O)/C=C(\O)CCl

R,barrier relative to R = H / kJ/mol,reaction energy / kJ/mol
2-furyl,-4,0
bromo,-13,-31
cyanomethyl,4,0
H,0,3
dimethylphosphino,-4,-1
(R = H: 17 kJ/mol)